[3,3] sigmatropic shift: 12 computed examples (gas phase, electronic energies; closed-shell steps only; ±2 kJ/mol)

barrier, reaction energy in kJ/mol
CC1(C(=O)F)CCC=CS1>>CC1=C(F)OC(C=S)CC1  210  123
C=CC1(SC)OC1=C>>CSC1=CCCC1=O  230  -232
CCN(C=O)CC#CN>>C=C=C(N)O/C=N\CC  253  72
O=CNCC#CO>>C=C=C(O)OC=N  179  27
C=C=C(CN)CC(=S)CO>>C=C(CO)SCC#CCN  135  48
C=CSC(O)=C=S>>OC#CSCC=S  124  61
N#COC1C=N1>>O=C=NN1C=C1  166  123
C=C=C(COC=C)OC>>C=C(CC=O)C(=C)OC  130  -151
N#COC1C=N1>>O=C=NC1C=N1  95  -107
C/C=C1/CC(Cl)=NC(=O)O1>>C[C@@H]1C(=O)C[C@]1(Cl)N=C=O  185  10
C#COC(=C=O)C#CCC>>CCC(=C=C=C=O)C=C=O  92  -202
C=C1C(=O)SC(=O)C1=O>>O=C=C1COC(=S)C1=O  287  83